Calculated start, saddle point and product (gas phase, electronic energies; machine-learned potential, ±0.6 kcal/mol)

C[C@](CCl)(C1=CCC1)[C@H](O)F → C=CC(=C)[C@](C)(CCl)[C@H](O)F (ring opening)

Start (Å)
C -1.235 -1.390 0.907
C -0.711 -0.301 -0.022
C -0.956 -0.653 -1.492
Cl -0.124 -2.156 -1.973
C 0.748 -0.057 0.211
C 1.615 -0.479 1.143
C 2.799 0.227 0.518
C 1.792 0.719 -0.569
C -1.519 0.972 0.240
O -1.079 1.991 -0.582
F -1.368 1.356 1.560
H -2.302 -1.554 0.745
H -1.084 -1.103 1.944
H -0.712 -2.324 0.720
H -2.016 -0.810 -1.680
H -0.584 0.131 -2.144
H 1.517 -1.103 2.020
H 3.247 1.019 1.117
H 3.584 -0.427 0.141
H 1.996 0.343 -1.572
H 1.641 1.796 -0.607
H -2.589 0.782 0.110
H -1.654 2.750 -0.462

Saddle point (Å), 36.5 kcal/mol above the start
C -1.105 -1.413 0.853
C -0.671 -0.271 -0.060
C -0.857 -0.651 -1.531
Cl 0.162 -2.036 -2.003
C 0.757 0.132 0.208
C 1.572 -0.203 1.263
C 2.893 -0.089 0.750
C 1.601 0.887 -0.661
C -1.612 0.911 0.190
O -1.290 1.961 -0.644
F -1.494 1.319 1.506
H -2.143 -1.688 0.660
H -1.017 -1.120 1.896
H -0.478 -2.285 0.682
H -1.889 -0.943 -1.721
H -0.592 0.171 -2.185
H 1.307 -0.414 2.291
H 3.730 0.259 1.350
H 3.161 -0.698 -0.099
H 1.527 0.838 -1.745
H 2.036 1.797 -0.279
H -2.657 0.606 0.071
H -1.936 2.659 -0.519

Product (Å), -3.4 kcal/mol from the start
C -0.750 -1.498 0.661
C -0.561 -0.244 -0.196
C -0.961 -0.542 -1.642
Cl -0.038 -1.887 -2.364
C 0.861 0.294 -0.067
C 1.488 0.234 1.271
C 2.745 -0.165 1.478
C 1.545 0.803 -1.097
C -1.580 0.802 0.276
O -1.499 1.928 -0.511
F -1.336 1.150 1.596
H -1.740 -1.927 0.492
H -0.650 -1.267 1.718
H -0.005 -2.245 0.399
H -2.006 -0.841 -1.676
H -0.825 0.321 -2.284
H 0.880 0.532 2.116
H 3.174 -0.160 2.469
H 3.365 -0.511 0.660
H 1.154 0.836 -2.102
H 2.534 1.207 -0.940
H -2.588 0.374 0.274
H -2.202 2.531 -0.256

Changing bonds at start, saddle and product (Å; atoms numbered as listed): C7-C8 1.56, 2.15, 3.00


C#CC#CC(=N)CCC → C=C=C=C1N=C1CCC

Start (Å)
C 2.272 -3.917 1.735
C 1.885 -3.025 1.017
C 1.443 -2.015 0.205
C 1.048 -1.127 -0.523
C 0.573 -0.063 -1.371
N 0.574 -0.142 -2.649
C 0.045 1.161 -0.684
C -1.195 0.867 0.157
C -1.702 2.113 0.868
H 2.611 -4.701 2.365
H 0.953 -1.039 -2.948
H -0.178 1.897 -1.457
H 0.828 1.568 -0.039
H -0.961 0.092 0.889
H -1.975 0.463 -0.491
H -1.972 2.889 0.152
H -2.581 1.892 1.471
H -0.936 2.521 1.528

Saddle point (Å), 76.8 kcal/mol above the start
C 2.096 -3.513 0.123
C 1.923 -2.986 1.286
C 1.438 -1.830 1.697
C 0.963 -0.796 1.172
C 0.708 -0.351 -0.226
N 1.045 -1.235 -1.056
C 0.099 0.983 -0.510
C -1.312 1.089 0.065
C -1.882 2.490 -0.094
H 2.480 -4.430 -0.287
H 1.661 -2.600 -0.587
H 0.094 1.145 -1.589
H 0.737 1.743 -0.052
H -1.286 0.813 1.120
H -1.953 0.361 -0.436
H -1.922 2.779 -1.144
H -2.890 2.552 0.311
H -1.265 3.220 0.431

Product (Å), 25.3 kcal/mol from the start
C 2.284 -4.313 0.513
C 1.851 -3.179 -0.004
C 1.435 -2.092 -0.506
C 1.005 -0.974 -1.011
C 0.493 0.316 -1.130
N 0.744 -0.240 -2.259
C -0.063 1.554 -0.558
C -1.317 1.262 0.269
C -1.871 2.530 0.900
H 2.314 -4.462 1.583
H 2.620 -5.118 -0.126
H -0.280 2.247 -1.372
H 0.700 2.003 0.079
H -1.074 0.530 1.039
H -2.069 0.805 -0.375
H -2.127 3.265 0.137
H -2.771 2.318 1.475
H -1.143 2.983 1.571

Bond lengths, start to saddle to product (Å; atoms in order): N6-H11 1.02, 1.57, 5.65; C1-H11 5.65, 1.24, 1.08; C4-N6 2.39, 2.27, 1.47


C[Si]1(N)C=C1 → C=C[Si](C)=N

Start (Å)
C -0.309 -1.670 0.491
Si 0.063 0.074 -0.013
N 1.568 0.059 -0.802
C -0.538 1.526 0.844
C -1.195 1.312 -0.324
H -0.349 -2.327 -0.379
H -1.269 -1.719 0.999
H 0.458 -2.052 1.166
H 2.024 -0.790 -1.081
H 1.989 0.879 -1.200
H -0.608 2.314 1.583
H -1.971 1.872 -0.830

Saddle point (Å), 52.5 kcal/mol above the start
C -0.832 -1.950 0.095
Si 0.006 -0.307 0.016
N 1.603 -0.117 -0.205
C 0.386 2.180 0.052
C -0.687 1.341 0.176
H -0.472 -2.607 -0.695
H -1.911 -1.841 0.008
H -0.611 -2.425 1.052
H 2.397 -0.709 -0.345
H 1.563 1.063 -0.157
H 0.151 3.247 0.124
H -1.730 1.603 0.334

Product (Å), 6.9 kcal/mol from the start
C -0.896 -1.870 0.071
Si 0.329 -0.485 -0.108
N 1.861 -0.491 -0.549
C 0.310 2.272 0.212
C -0.409 1.145 0.309
H -0.486 -2.812 -0.286
H -1.806 -1.646 -0.488
H -1.178 -1.985 1.119
H 2.350 -1.338 -0.800
H 1.342 2.238 -0.110
H -0.109 3.241 0.451
H -1.443 1.210 0.634

Bond lengths, start to saddle to product (Å; atoms in order): Si2-C4 1.79, 2.52, 2.78; N3-H10 1.00, 1.18, 2.81; C4-H10 3.31, 1.64, 1.08